Computed activation energies (gas phase, no zero-point energy; relative to the pair in contact; ±0.8 kcal/mol)

CC#[O+].CC(=O)NOC(F)(F)F

| product | barrier (kcal/mol) |
|---|---|
| C=C=O.CC(=O)[NH2+]OC(F)(F)F | 31 |